Computed reactions, easiest found (gas phase, electronic energies; products apart; closed-shell steps only; from a machine-learned potential)

CP(F)/C=C(\Cl)C(N)=O

| product | reaction energy (kJ/mol) | barrier (kJ/mol) | kind |
|---|---|---|---|
| CP(F)/C=C(\Cl)C(=N)O | 56 ± 3 | 210 ± 3 | [1,3] hydrogen shift |
| N/C(O)=C(\Cl)C1CP1F | 109 ± 3 | 281 ± 3 |  |
| C=P/C=C(\Cl)C(N)=O.F | 177 ± 3 | 292 ± 3 | loss of hydrogen fluoride |
| CP=C=C(Cl)C(N)=O.F | 206 ± 3 | 316 ± 3 | loss of hydrogen fluoride |
| CP(F)/C=C\Cl.N=C=O | 77 ± 3 | 337 ± 3 | loss of isocyanic acid |

CC/C(N)=C(/C)CC(O)=S

| product | reaction energy (kJ/mol) | barrier (kJ/mol) | kind |
|---|---|---|---|
| CC/C(N)=C(/C)CC(=O)S | -9 ± 3 | 122 ± 3 | [1,3] hydrogen shift |
| C=C(C)C(N)CC.O=C=S | -16 ± 3 | 164 ± 3 |  |
| CC/C(N)=C(/C)[C@@H]1S[C@H]1O | 56 ± 3 | 242 ± 3 |  |
| C=C1C[C@@H](O)S[C@@]1(N)CC | 9 ± 3 | 252 ± 3 |  |
| CC/C(N)=C(/C)C=C=S.O | 123 ± 3 | 355 ± 3 | loss of water |

C=CC(CC)PC(=C)N(C)N

| product | reaction energy (kJ/mol) | barrier (kJ/mol) | kind |
|---|---|---|---|
| C=C(N(C)N)P1[C@H](C)[C@@H]1CC | -24 ± 3 | 254 ± 9 |  |
| C=C[C@@H](CC)P1C[C@@H]1N(C)N | -7 ± 3 | 276 ± 9 |  |